Addition: 15 computed examples (gas phase, electronic energies; relative to separate molecules; closed-shell steps only)

(barrier, reaction energy; kcal/mol)
C=P(C)(C)C.N=CF → CP(C)(C)(C)/N=C\F: 5.2 ± 0.6, -11.1 ± 0.6
BO.N=CF → OBNCF: 16.3 ± 0.4, -53.0 ± 0.3
C=CC(=C)C.CC#CC=N → C=C=C(C=N)C(C)C(=C)C: 35.6 ± 0.7, -20.9 ± 0.7
CC#CC=N.O=CO → C/C=C(\C=N)OC=O: 35.8 ± 0.6, -24.0 ± 0.6
C=[N+](C)[O-].N=CB(O)O → CN(O)CC(=N)B(O)O: 37.7 ± 0.7, -23.6 ± 0.6
N=C[N+](=O)[O-].S → N=C[N+]([O-])(O)S: 39.4 ± 0.4, 20.9 ± 0.4
C#N.N=Cc1ccc(N)cc1 → N=CC1=CC(C=N)C(=N)C=C1: 40.0 ± 0.8, 20.6 ± 0.8
CSC=N.O=CO → CS/C=N/C(O)O: 42.9 ± 0.5, -1.1 ± 0.5
N#CCC=N.c1ccoc1 → N=CC=C=NC1C=COC1: 43.8 ± 0.7, 19.1 ± 0.7
N=C[SiH3].c1ccoc1 → [SiH2]=CNC1C=COC1: 48.9 ± 0.6, 12.7 ± 0.6
C=CO.N=Cc1ccc(Cl)cc1 → N=C[C@H]1C=CC(Cl)=C[C@@H]1CC=O: 49.2 ± 0.8, 7.8 ± 0.8
N#CC=N.Nc1ccccc1 → N=CC(=N)Nc1ccccc1: 51.3 ± 0.8, -19.4 ± 0.8
C=COC.CSC=N → COC(C)/N=C\SC: 51.6 ± 0.6, -20.3 ± 0.6
Br.N=Cc1ccncc1 → N=C[C@H]1C=CN=C[C@@H]1Br: 55.1 ± 0.8, 15.2 ± 0.7
C=CO.CC(C)(C)C=N → CC(C)(C)CN/C=C/O: 121.8 ± 0.6, -10.5 ± 0.6